Computed reactions, easiest found (gas phase, electronic energies; products apart; closed-shell steps only; machine-learned potential, ±0.7 kcal/mol)

Reactant: CO/C(C)=C(/C)C(C)CF
Product: C=C(C)/C(C)=C(/C)OC.F
Barrier: 61.3 kcal/mol
Reaction energy: 11.2 kcal/mol

Reactant: CO/C(C)=C(/C)C(C)CF
Product: C=C=C(C)C(C)CF.CO
Barrier: 77.7 kcal/mol
Reaction energy: 29.1 kcal/mol